Calculated barriers (electronic energies, gas phase; relative to separate molecules; closed-shell steps only; machine-learned potential)

# N#COC1C=N1.O=C=C(Br)C1=NOO1
  N#CO[C@H]1[C@H]2N3OOC3=C(Br)C(=O)N12   barrier 13.2 ± 1.0 kcal/mol  ([4+2] cycloaddition)
  N#CO[C@H]1C=NC(=O)[C@@]1(Br)C1=NOO1   barrier 32.6 ± 1.0 kcal/mol

---

# C=C(C)/C=C1\OCP1F
  C=C(C)C=C=O.C=PF   barrier 45.4 ± 2.1 kcal/mol  (retro-[2+2] cycloaddition)
  CC1=CC2(C1)OCP2F   barrier 50.7 ± 0.6 kcal/mol  (ring closure (ring of 4))
  C=C(C)C=C=PF.C=O   barrier 67.2 ± 2.1 kcal/mol  (retro-[2+2] cycloaddition)
  C=C(C)C(F)C1=PCO1   barrier 74.7 ± 0.6 kcal/mol  ([1,3] shift of a group)

---

# NO/C(=N\CF)NCCO
  N.O=C(/N=C/F)NCCO   barrier 42.5 ± 2.1 kcal/mol  (loss of ammonia)
  FC/N=C1/NCCO1.NO   barrier 59.4 ± 0.7 kcal/mol
  C=CN/C(=N/CF)ON.O   barrier 76.7 ± 0.7 kcal/mol  (loss of water)

---

# C=C(/C(Cl)=C/C)N(C)C
  CC1CC(N(C)C)=C1Cl   barrier 38.9 ± 0.6 kcal/mol  (ring closure (ring of 4))
  C=C[C-](Cl)C(=C)[NH+](C)C   barrier 77.5 ± 0.7 kcal/mol  ([1,5] hydrogen shift)
  C=C1[C@H](Cl)[C@@H](C)CN1C   barrier 108.0 ± 0.6 kcal/mol

---

# C=C(N)C(C)(C)C(=C)OCN
  C=C(N)C(C)(C)C(C)=O.C=N   barrier 36.5 ± 0.8 kcal/mol
  C#COCN.CC(C)=C(C)N   barrier 75.4 ± 0.8 kcal/mol
  C=C(OCN)C(C)(C)C(C)=N   barrier 78.8 ± 0.8 kcal/mol
  [CH-]=C([NH3+])C(C)(C)C(=C)OCN   barrier 80.1 ± 0.8 kcal/mol  ([1,3] hydrogen shift)

---

# C/N=N/[C@H](C)[C@]1(CS)CO1
  C/N=N/[C@H](C)[C@H](C=O)CS   barrier 60.8 ± 2.1 kcal/mol

---

# C[C@H]1CC=C[C@@H]1Br
  Br.CC1C=CC=C1   barrier 36.4 ± 0.5 kcal/mol  (loss of hydrogen bromide)
  C[C@@H]1C=C[C@@H](Br)C1   barrier 41.3 ± 2.1 kcal/mol  ([1,3] shift of a group)
  Br.CC1=CC=CC1   barrier 42.4 ± 0.5 kcal/mol  (loss of hydrogen bromide)
  Br[C@H]1[C@H]2CC[C@@H]1C2   barrier 79.0 ± 2.1 kcal/mol
  Br[C@H]1C[C@@H]2C[C@H]1C2   barrier 79.9 ± 2.1 kcal/mol
  CC1(Br)C=CCC1   barrier 90.4 ± 2.1 kcal/mol

---

# CC(O)(Cl)CO.CC12SC=C1S2
  CC1=C(S)[C@H](OC[C@@](C)(O)Cl)S1   barrier 22.2 ± 0.8 kcal/mol
  CC1=C(S)[C@H](O[C@@](C)(Cl)CO)S1   barrier 27.0 ± 0.8 kcal/mol
  C[C@]1(SCC[C@](O)(Cl)CO)[C]S1   barrier 62.9 ± 0.8 kcal/mol